Calculated reactions, lowest barriers found (electronic energies, gas phase; reactants and products apart; machine-learned potential)

reaction, barrier, reaction energy (kJ/mol)
COC(N)(CF)/N=C\Cl>>Cl.[C-]#[N+]C(N)(CF)OC  148 ± 3  74 ± 3
CC1=C(F)OCCC1F>>C/C(=C\F)C(=O)F.C=C  198 ± 3  73 ± 3
CC1=C(F)OCCC1F>>C/C(=C/F)C(=O)F.C=C  218 ± 3  88 ± 3
CC1=C(F)OCCC1F>>CC1=C(F)OCC=C1.F  229 ± 3  73 ± 3
CC1=C(F)OCCC1F>>C[C@]12[C@@H](F)C[C@H]1O[C@@H]2F  396 ± 9  106 ± 3
C#CC1NN1C.C=C1C=CBO1>>CN1NC1C1=C[BH-]2C=CC(=[O+]2)C1  130 ± 4  -7 ± 4